Lowest calculated barriers found (electronic energies, gas phase; closed-shell steps only)

Reactions of OC/C=C/[C@H]1C[C@@H]1CCl

| product | barrier (kcal/mol) | reaction energy (kcal/mol) |
|---|---|---|
| C=C(/C=C\CCO)CCl | 63.1 ± 2.1 | -5.5 ± 0.6 |
| C/C(=C/C=C/CO)CCl | 69.0 ± 2.1 | -11.0 ± 0.6 |